Isomers by computed energy, eV (electronic energies, gas phase; best shapes found)

isomer,energy
O=C1C=CCCCC1,0.00
O=C1CCC[C@H]2C[C@@H]12,0.14 ± 0.01
O=C=CCCC1CC1,1.30 ± 0.01
OC1=C2CC2CCC1,1.48 ± 0.01
C1=C2CCCC1CO2,1.97 ± 0.01

isomer,energy
CCCC(OC)[SiH2]OC,0.00
CCCCC(O)([SiH3])OC,1.02 ± 0.03
CCCC([SiH3])(OC)OC,1.49 ± 0.03
CCCC([SiH2-])(OC)[OH+]C,4.27 ± 0.03

isomer,energy
CCC(Cl)CCN,0.00
CCC(CN)CCl,0.09 ± 0.02
CC(CCl)CCN,0.09 ± 0.02

isomer,energy
CN=C=C(N)CO,0.00
CN(C#CN)CO,0.59 ± 0.02
CN([C]C=N)CO,0.83 ± 0.02
C[N+](/[C-]=C/N)=C\O,1.56 ± 0.02

isomer,energy
CN[C@@H](Br)[C@@](C)(O)OC,0.00
CN[C@H](O)[C@](C)(Br)OC,0.32 ± 0.03
CN[C@H](O)[C@H](CBr)OC,0.64 ± 0.03

isomer,energy
NCCN=C=O,0.00
NC1C=[N+]([O-])C1,2.88 ± 0.02
N[C@H]1CN2O[C@H]12,3.33 ± 0.02

isomer,energy
C[C@]12C[C@@]1(C)[C@H](S)[C@H](O)S2,0.00
CC(=S)C(C)(C)C(S)C=O,0.01 ± 0.03
C[C@]1(S)C[C@@]1(C)[C@H](S)C=O,0.32 ± 0.03
C[C@]1(S)C[C@@]1(C)[C@@H]1S[C@@H]1O,0.68 ± 0.03

isomer,energy
COC(COC(F)(F)F)(OC)S(C)=O,0.00
[CH2-][S+](O)C(COC(F)(F)F)(OC)OC,1.28 ± 0.04
CO[C-](OC)[S+](C)OCOC(F)(F)F,1.38 ± 0.04

isomer,energy
N/C(O)=C\C(=O)F,0.00
NC(=O)/C(O)=C\F,0.75 ± 0.02
[NH2+]=C(O)/C([O-])=C/F,2.33 ± 0.02
[NH2+]=C(O)/C([O-])=C\F,2.47 ± 0.02
N[C@]1(O)C(=O)[C@@H]1F,3.02 ± 0.02

isomer,energy
CB1C=C(/N=C2/CN2)NC1,0.00
CB(C=C=NC1=NC1)CN,1.34 ± 0.03
C=C1N=C=C(B(C)CN)N1,1.48 ± 0.09
CB(C#C/N=C1/CN1)CN,1.66 ± 0.03